Lowest calculated barriers found (electronic energies, gas phase; relative to separate molecules; products apart, ions in contact; closed-shell steps only; machine-learned potential)

C[C@@H](S)S/C(=C\O)[C@@H](C)N
  CC(N)C(=S)CO.CC=S   Ea = 37.4 ± 0.7 kcal/mol, energy change +23.9 ± 0.7 kcal/mol
  CC([S-])[SH+]/C(=C\O)C(C)N   Ea = 39.0 ± 0.7 kcal/mol, energy change +34.8 ± 0.7 kcal/mol
  CC(N)/C(S)=C/O.CC=S   Ea = 48.3 ± 0.7 kcal/mol, energy change +22.1 ± 0.7 kcal/mol
  CC(N)C(=S)C=O.CCS   Ea = 59.6 ± 0.7 kcal/mol, energy change +16.3 ± 0.7 kcal/mol
CC(CN)N=O.NBC/C=C\S
  C/C(CN)=N\O.NB/C=C/CS   Ea = 59.6 ± 0.8 kcal/mol, energy change -19.7 ± 0.8 kcal/mol
CCC(=S)CC(N)SC
  C=C(S)CC.CSC=N   Ea = 34.8 ± 0.6 kcal/mol, energy change +19.9 ± 0.6 kcal/mol
  CC/C(S)=C/C(N)SC   Ea = 46.9 ± 0.6 kcal/mol, energy change +3.0 ± 0.6 kcal/mol
  CCC(=S)CC=N.CS   Ea = 50.1 ± 0.6 kcal/mol, energy change +21.9 ± 0.6 kcal/mol
  CCC(=S)/C=C/N.CS   Ea = 52.6 ± 0.6 kcal/mol, energy change +13.4 ± 0.6 kcal/mol
CCC1=C(O[SiH3])OCCC1
  CCC1CCC[O+]=C1O[SiH2-]   Ea = 51.1 ± 0.7 kcal/mol, energy change +38.6 ± 0.7 kcal/mol
  C/C=C1/CCCOC1=O.[SiH4]   Ea = 65.7 ± 0.7 kcal/mol, energy change +34.0 ± 0.7 kcal/mol
OCC1N=CNO1
  [O-]/[NH+]=C\N=C/CO   Ea = 29.8 ± 0.5 kcal/mol, energy change +14.4 ± 0.5 kcal/mol
  OCC1N=C[N-][OH+]1   Ea = 55.5 ± 0.5 kcal/mol, energy change +28.9 ± 0.5 kcal/mol
  CO.c1ncon1   Ea = 71.4 ± 0.5 kcal/mol, energy change -5.7 ± 0.5 kcal/mol
C=NC(O)O.CNSCS
  CNSCSCNC(O)O   Ea = 22.0 ± 0.7 kcal/mol, energy change -22.4 ± 0.7 kcal/mol
C=C(C)CC(O)(F)CN(C)O
  C=C(C)C.CN(O)CC(=O)F   Ea = 39.3 ± 0.8 kcal/mol, energy change +7.1 ± 0.8 kcal/mol
  C=NCC(O)(F)CC(=C)C.O   Ea = 68.1 ± 0.8 kcal/mol, energy change -22.6 ± 0.8 kcal/mol
  C#CC.CN(O)CC(C)(O)F   Ea = 119.0 ± 0.8 kcal/mol, energy change +33.2 ± 0.8 kcal/mol
CC1=CSN(O)C1[SiH3]
  Cc1csnc1[SiH3].O   Ea = 32.1 ± 0.6 kcal/mol, energy change -50.8 ± 0.6 kcal/mol
  C/C(C=S)=C/N(O)[SiH3]   Ea = 35.9 ± 0.6 kcal/mol, energy change -6.4 ± 0.6 kcal/mol
  C/C(=C/S)C([SiH3])N=O   Ea = 43.1 ± 2.1 kcal/mol, energy change +13.8 ± 0.6 kcal/mol
  C[C@@H](C=S)[C@H]([SiH3])N=O   Ea = 45.2 ± 0.6 kcal/mol, energy change +14.4 ± 0.6 kcal/mol
  C[C@@H](C=S)[C@@H]([SiH3])N=O   Ea = 45.7 ± 0.6 kcal/mol, energy change +14.2 ± 0.6 kcal/mol
C[C@H](C=S)[C@@H](C)CO
  C[C@H]1[C@@H](C)CO[C@@H]1S   Ea = 24.9 ± 0.6 kcal/mol, energy change -10.9 ± 0.6 kcal/mol
  C/C=C\S.C=CCO   Ea = 48.0 ± 0.6 kcal/mol, energy change +25.5 ± 0.6 kcal/mol
  CC1[CH-][SH+]OCC1C   Ea = 58.9 ± 0.6 kcal/mol, energy change +38.5 ± 0.6 kcal/mol
  C=CC(C)CO.C=S   Ea = 67.0 ± 2.1 kcal/mol, energy change +28.2 ± 0.6 kcal/mol
  C=C(C)C(C)C=S.O   Ea = 71.6 ± 0.6 kcal/mol, energy change +9.3 ± 0.6 kcal/mol
  CCC(C)COC=S   Ea = 89.5 ± 0.6 kcal/mol, energy change -6.6 ± 0.6 kcal/mol
CCP1C(=S)[C@@]2(F)C[C@@H]12
  CC[P+]1=CCC(F)=C1[S-]   Ea = 22.1 ± 2.1 kcal/mol, energy change +16.5 ± 2.1 kcal/mol
  CC/P=C/CC(F)=C=S   Ea = 22.8 ± 0.6 kcal/mol, energy change +11.9 ± 0.6 kcal/mol
  C=C.F[C@]12C[C@H]1P=C2S   Ea = 53.0 ± 0.7 kcal/mol, energy change +36.9 ± 0.6 kcal/mol
  C/C=P/[C@@H]1C[C@]1(F)C=S   Ea = 54.4 ± 0.7 kcal/mol, energy change +7.4 ± 0.6 kcal/mol
  CCP1CC=C(F)C1=S   Ea = 73.0 ± 0.6 kcal/mol, energy change -30.5 ± 0.6 kcal/mol
CC(=O)C/C(C)=[NH+]/C(C)(C)C
  C.CC(=O)CC(C)=[N+]=C(C)C   Ea = 85.0 ± 0.8 kcal/mol, energy change +23.0 ± 0.8 kcal/mol
C[Si](C)(C)CN(C=O)CB(O)O
  CC1O[Si](C)(C)CN1CB(O)O   Ea = 72.0 ± 0.9 kcal/mol, energy change -11.5 ± 0.8 kcal/mol
  C.C[Si](C)=CN(C=O)CB(O)O   Ea = 91.6 ± 0.8 kcal/mol, energy change +51.8 ± 0.9 kcal/mol